Lowest calculated barriers found (gas phase, no zero-point energy; products apart; machine-learned potential, ±2 kJ/mol)

CN[C@@H](O)[C@H](C)Cl
  CC(Cl)C=O.CN   Ea = 156 kJ/mol, energy change 75 kJ/mol
  C/N=C/C(C)Cl.O   Ea = 227 kJ/mol, energy change 53 kJ/mol
  C/N=C\C(C)Cl.O   Ea = 237 kJ/mol, energy change 72 kJ/mol
  CN/C=C(/C)Cl.O   Ea = 238 kJ/mol, energy change 60 kJ/mol
  C/C=C(\O)NC.Cl   Ea = 267 kJ/mol, energy change 70 kJ/mol
  C=CC(O)NC.Cl   Ea = 277 kJ/mol, energy change 101 kJ/mol
  CCCl.CNC=O   Ea = 316 kJ/mol, energy change 6 kJ/mol
  C/N=C\O.CCCl   Ea = 359 kJ/mol, energy change 69 kJ/mol